Computed reactions and their energies (gas phase, electronic energies; products apart; ±0.7 kcal/mol)

CC1=C[C@H]([C@H](C)CCO)S1
- CC(=S)/C=C/C(C)CCO: reaction energy -3.4 kcal/mol  (ring opening)
- C=CCCO.CC1C=CS1: reaction energy +29.2 kcal/mol
- C=C=C[C@@H](S)[C@H](C)CCO: reaction energy +18.7 kcal/mol
- C=O.CC1=CC(C(C)C)S1: reaction energy +17.5 kcal/mol  (loss of formaldehyde)